Reactions found by calculation (gas phase, electronic energies; products apart; closed-shell steps only; from a machine-learned potential, ±0.6 kcal/mol)

CO[N:1]([O:2][NH:3][NH2:4])[C:5](C)=O>>CO[N:1]=[O:2].C[CH:5]=O.[NH:3]=[NH:4]
broken N1–C5, O2–N3, N4–H6; formed C5–H6
barrier 44.8 kcal/mol   reaction energy -0.4 kcal/mol

CON(ONN)C([CH3:1])=[O:2]>>CON(ONN)C(=[CH2:1])[OH:2]
broken C1–H3; formed O2–H3
barrier 76.6 kcal/mol   reaction energy 18.4 kcal/mol